Easiest reactions found, calculated (electronic energies, gas phase; products apart)

reaction, barrier, reaction energy (kcal/mol)
C=C(C)[C@H]1C[C@H](C)CO1 -> CC(C)=CCC(C)C=O | 53.2 ± 0.4 | -1.9 ± 0.4
C=C(C)[C@H]1C[C@H](C)CO1 -> C=C(C)CCC(C)C=O | 78.5 ± 2.0 | -1.2 ± 0.4
C=C(C)[C@H]1C[C@H](C)CO1 -> C=C(C)CC(O)C(=C)C | 85.9 ± 0.4 | +7.9 ± 0.4
C=COC(C)(C)C#COC -> COC(=C=C(C)C)CC=O | 25.6 ± 0.4 | -28.5 ± 0.4
C=COC(C)(C)C#COC -> C=C=O.COC=C=C(C)C | 43.3 ± 0.4 | -4.0 ± 0.5
C=COC(C)(C)C#COC -> C=C(C)C#COC.CC=O | 44.8 ± 0.5 | +4.8 ± 0.4
C=COC(C)(C)C#COC -> C=C1OC(C)(C)C=C1OC | 58.2 ± 0.4 | -52.1 ± 0.4
C=COC(C)(C)C#COC -> C=COC(C)(C)C(C)=C=O | 64.7 ± 0.4 | -42.3 ± 0.4
C[C@H](O)[C@@H]1C=C=C(F)CC1 -> C[C@@H]1O[C@@]2(F)C=C[C@@H]1CC2 | 46.8 ± 0.7 | -49.5 ± 0.7
C[C@H](O)[C@@H]1C=C=C(F)CC1 -> C/C=C1\C=C=C(F)CC1.O | 67.0 ± 0.7 | +10.0 ± 0.7
C[C@H](O)[C@@H]1C=C=C(F)CC1 -> C=CC1C=C=C(F)CC1.O | 70.5 ± 0.7 | +16.8 ± 0.7
C[C@H](O)[C@@H]1C=C=C(F)CC1 -> C[C@@H]1OC2=C[C@@H]1CC[C@@H]2F | 73.3 ± 0.7 | -6.5 ± 0.7
C[C@H](O)[C@@H]1C=C=C(F)CC1 -> C[C@]1(O)[C@@H]2C=C[C@@]1(F)CC2 | 82.3 ± 0.8 | -46.1 ± 0.7
C[C@H](O)[C@@H]1C=C=C(F)CC1 -> CC=O.FC1=C=CCCC1 | 90.1 ± 0.7 | +16.1 ± 0.7
C=NC(=S)OC -> COC1=NCS1 | 25.2 ± 0.4 | +1.8 ± 0.4
C=NC(=S)OC -> COCN=C=S | 49.8 ± 0.4 | -6.3 ± 0.4
C=NC(=S)OC -> C=NC(=O)SC | 51.7 ± 0.4 | -14.1 ± 0.4
C=NC(=S)OC -> C=O.CN=C=S | 52.7 ± 0.4 | +5.0 ± 0.5
C=NC(=S)OC -> C=N[C]S.C=O | 71.2 ± 0.4 | +50.1 ± 0.4